Computed activation energies (electronic energies, gas phase)

O=[C:1]1[C@H:2]2[C@H:3](F)[C@@:4]12[SiH2]F → O=[C:1]=[C:4]([SiH2]F)/[CH:2]=[CH:3]/F (rearrangement): broken C1–C2, C3–C4; barrier 30.0 ± 0.6 kcal/mol

O=[C:1]1[C@H:2]2[C@H:3](F)[C@@:4]12[SiH2]F → O=[C:1]=[CH:2]/[C:4]([SiH2]F)=[CH:3]/F (rearrangement): broken C1–C4, C2–C3; barrier 32.6 ± 0.6 kcal/mol

O=[C:1]1[C@H:2]2[C@H:3](F)[C@@:4]12[SiH2]F → O=[C:1]=[CH:2]/[C:3](F)=[CH:4]/[SiH2]F (rearrangement): broken C1–C4, C2–C4, C3–H5; formed C4–H5; barrier 56.4 ± 2.1 kcal/mol

---

[O+]#C[CH2:1]C#[CH:2] → [O+]#C[CH:1]=C=[CH2:2] (rearrangement): broken C1–H3; formed C2–H3; barrier 50.7 ± 0.3 kcal/mol